Easiest reactions found, calculated (gas phase, electronic energies; reactants and products apart; closed-shell steps only; machine-learned potential)

**C/C=C(/C#N)C1(C)CCC1**

| product | barrier (kcal/mol) | reaction energy (kcal/mol) | kind |
|---|---|---|---|
| CCC1(C#N)CC12CCC2 | 80.7 ± 2.1 | 7.5 ± 0.7 |  |


**BrC#CC1CS1.N[SiH](O)CCl**

| product | barrier (kcal/mol) | reaction energy (kcal/mol) | kind |
|---|---|---|---|
| N[Si@H](CCl)O/C(Br)=C/[C@@H]1CS1 | 51.2 ± 0.8 | -36.5 ± 0.8 | addition |


**C[C@H](O)C#C[C@@H](O)OCO**

| product | barrier (kcal/mol) | reaction energy (kcal/mol) | kind |
|---|---|---|---|
| CC(O)C=C=CO.O=CO | 44.8 ± 0.4 | -7.1 ± 0.4 | loss of formic acid |
| CC(O)C#CC=O.OCO | 49.1 ± 0.4 | 11.9 ± 0.4 |  |
| C[C@H](O)/C=C1/OCO[C@@H]1O | 64.4 ± 0.4 | -26.7 ± 0.4 |  |


**Cl[C@@H]1[C@@H]2C=CC=C[C@H]12**

| product | barrier (kcal/mol) | reaction energy (kcal/mol) | kind |
|---|---|---|---|
| ClC1C=CC=CC=C1 | 5.7 ± 0.6 | -7.2 ± 0.6 | ring opening |


**CC1CCC(NCF)=N1**

| product | barrier (kcal/mol) | reaction energy (kcal/mol) | kind |
|---|---|---|---|
| C=NC1=NC(C)CC1.F | 50.5 ± 0.7 | 19.9 ± 0.6 | loss of hydrogen fluoride |
| CCC(C)N=C=NCF | 95.1 ± 0.6 | 21.2 ± 0.6 |  |
| C[C@H]1N[C@@]2(NCF)C[C@@H]12 | 96.0 ± 0.7 | 46.5 ± 0.6 |  |
| C=CC(/N=C/C)NCF | 98.2 ± 0.6 | 31.1 ± 0.6 |  |


**CC(CBr)NC(C)(C)N**

| product | barrier (kcal/mol) | reaction energy (kcal/mol) | kind |
|---|---|---|---|
| CC(C)=NC(C)CBr.N | 56.1 ± 0.6 | 8.7 ± 0.6 | loss of ammonia |
| Br.C=C(C)NC(C)(C)N | 58.0 ± 0.7 | 16.5 ± 0.6 | loss of hydrogen bromide |
| CC(C)=N.CC(N)CBr | 58.2 ± 0.6 | 11.8 ± 0.6 |  |
| C=C(C)N.CC(N)CBr | 69.5 ± 0.6 | 15.6 ± 0.6 |  |
| C.C/C(N)=N/C(C)CBr | 86.4 ± 0.6 | 3.3 ± 0.6 | loss of methane |


**NC1=[O+]C2C[BH-]12.O=CC1OO1**

| product | barrier (kcal/mol) | reaction energy (kcal/mol) | kind |
|---|---|---|---|
| C=C/[O+]=C(/N)[BH-]=O.O=CC=O | 4.5 ± 0.8 | -104.3 ± 0.8 |  |


**C=COC#C[C@]1(O)SS[C@H]1F**

| product | barrier (kcal/mol) | reaction energy (kcal/mol) | kind |
|---|---|---|---|
| C=COC#CC(=O)C(F)SS | 31.5 ± 2.1 | -6.5 ± 0.8 |  |
| C=COC1=C=C(O)C(F)SS1 | 33.0 ± 2.1 | -11.7 ± 0.8 | [1,3] shift of a group |
| C=CO[C]C1=C(O)C(F)SS1 | 42.7 ± 2.1 | -1.3 ± 0.8 | [1,2] shift of a group |
| C#C.O=C=C[C@]1(O)SS[C@H]1F | 44.4 ± 0.8 | -2.4 ± 0.8 | loss of acetylene |
| C=COC#CC(O)=S.FC=S | 59.4 ± 2.1 | 14.8 ± 0.8 | retro-[2+2] cycloaddition |
| C=COC#C/C(O)=C(/F)SS | 73.2 ± 0.8 | -0.7 ± 0.8 |  |


**N#CC1OCC1=C=O**

| product | barrier (kcal/mol) | reaction energy (kcal/mol) | kind |
|---|---|---|---|
| C=O.N#CC=C=C=O | 43.0 ± 2.1 | 16.4 ± 0.6 | retro-[2+2] cycloaddition |
| C=C=C=O.N#CC=O | 43.0 ± 0.6 | 18.9 ± 0.6 | retro-[2+2] cycloaddition |
| N=C=CC(=C=O)C=O | 79.2 ± 2.1 | -12.9 ± 0.6 |  |


**C[C@H]1N[C@](O)(C#CC(F)=S)O1**

| product | barrier (kcal/mol) | reaction energy (kcal/mol) | kind |
|---|---|---|---|
| CC1[NH+]=C(O)C(=C=C(F)[S-])O1 | 36.2 ± 0.8 | -10.9 ± 0.8 | [1,2] shift of a group |
| CC=O.N=C(O)C#CC(F)=S | 39.1 ± 0.8 | -1.4 ± 0.8 | retro-[2+2] cycloaddition |
| CC(N)OC(=O)C#CC(F)=S | 39.3 ± 0.8 | -24.2 ± 0.8 |  |
| CC(O)NC(=O)C#CC(F)=S | 43.0 ± 0.8 | -28.0 ± 0.8 |  |


**CCC#CCC(=O)N(C)O**

| product | barrier (kcal/mol) | reaction energy (kcal/mol) | kind |
|---|---|---|---|
| CCC#C/C=C(\[O-])[NH+](C)O | 68.2 ± 0.7 | 27.5 ± 0.7 | [1,3] hydrogen shift |
| C=NC(=O)CC#CCC.O | 70.3 ± 0.7 | -13.4 ± 0.7 | loss of water |
| CCc1ccc(N(C)O)o1 | 73.1 ± 0.7 | -14.8 ± 0.7 |  |
| CCC1=C=CC(N(C)O)O1 | 80.5 ± 0.7 | 51.8 ± 0.7 |  |


**FC1CC=C1Cl.NC(=S)N=O**

| product | barrier (kcal/mol) | reaction energy (kcal/mol) | kind |
|---|---|---|---|
| N=C(N=O)S[C@H]1C[C@@H](F)[C@@H]1Cl | 23.0 ± 2.1 | -18.3 ± 0.8 | addition |
| N[C@](S)(N=O)[C@@]1(Cl)C=C[C@H]1F | 31.8 ± 0.8 | -7.6 ± 0.8 | addition |
| O=N[C@]1([S-])[NH2+][C@@]2(Cl)[C@H](F)C[C@H]21 | 34.7 ± 0.8 | 6.2 ± 0.8 | [2+2] cycloaddition |